Loss of ethane: 8 computed examples (gas phase, electronic energies; reactants and products apart; closed-shell steps only; from a machine-learned potential)

barrier, reaction energy in kcal/mol
CCC(C)(O)CC(=O)CBr → CC.CC(=O)CC(=O)CBr: 87.8 ± 0.7, 12.4 ± 0.7
CCC(=O)C1CCCC1 → CC.O=C=C1CCCC1: 88.2 ± 0.4, 29.4 ± 0.4
CCCC(S)(/C=C/N=N)CC → CC.CCCC(=S)/C=C/N=N: 79.5 ± 0.8, 18.2 ± 0.8
CCC(O)C(C)(N)N → CC.CC(N)(N)C=O: 90.5 ± 0.6, 17.1 ± 0.6
CCC(N)(CC)SC → CC.CCC(=N)SC: 100.5 ± 0.6, 12.7 ± 0.6
C=C(N)CO.CCO/C=N/C → C/N=C/O.C=C(N)C=O.CC: 75.7 ± 0.8, -0.9 ± 0.8
CCP(CN)O[SiH3] → CC.NC/P=[O+]/[SiH2-]: 84.6 ± 0.5, 61.3 ± 2.1
CCC(=C=C(N)N)OC → CC.COC#CC(=N)N: 86.0 ± 0.7, 25.4 ± 0.6